Computed barriers for different R in [R]C=CC(=O)OC with formic acid (addition) (gas phase, electronic energies; relative to separate molecules; lowest routes found)

R = carbamoyl: COC(=O)/C=C/C(N)=O.O=CO → COC(=O)CC(OC=O)C(N)=O

R,barrier / kcal/mol,reaction energy / kcal/mol
dimethylamino,13.3 ± 0.8,-9.5 ± 0.8
fluoro,28.7 ± 0.7,-16.9 ± 0.7
aminomethyl,29.5 ± 0.8,-15.4 ± 0.8
ethyl,29.9 ± 0.5,-14.4 ± 0.4
2-hydroxyethyl,30.2 ± 0.5,-15.6 ± 0.5
H,31.8 ± 0.4,-15.0 ± 0.4
carboxymethyl,32.3 ± 0.5,-16.2 ± 0.5
fluoromethyl,33.2 ± 0.8,-14.5 ± 0.8
carbamoyl,34.5 ± 0.8,-14.9 ± 0.8
formyl,36.0 ± 0.5,-12.6 ± 0.5